[1,3] hydrogen shift: 15 computed examples (gas phase, electronic energies; closed-shell steps only; from a machine-learned potential)

reaction energy, barrier in kcal/mol
O=C=C(S)/C=C1\CO1>>O=CC(=S)/C=C1\CO1  -8 ± 1  51 ± 2
CC(=O)[C@H](P)[C@@H](C)N>>C=C(O)[C@H](P)[C@@H](C)N  14 ± 1  72 ± 1
OC1=NOC(S)O1>>O=C1NOC(S)O1  -10 ± 1  51 ± 1
C/C(CCBr)=N\O>>CC(CCBr)N=O  18 ± 1  84 ± 1
C[C@H]1CN=C(Cl)[C@@H](Br)N1N>>CC1C[N-]C(Cl)=C(Br)N1[NH3+]  57 ± 1  62 ± 1
C[Si](C)(C)O/C=C\S(C)(=O)=O>>C=S(=O)(O)/C=C\O[Si](C)(C)C  48 ± 1  64 ± 1
NO[Si]1(O)[SiH2]NN=C1O>>NO[Si]1(O)[SiH2]NNC1=O  -4 ± 1  40 ± 1
C/C=[NH+]/[BH2-]O>>CCNBO  -39 ± 1  27 ± 1
CCC1OCC1=C=O>>CCC1OC=C1C=O  -8 ± 1  73 ± 1
C=C1CC(O)=C1O>>CC1=CC(O)=C1O  36 ± 1  82 ± 1
NC(CS)C(=S)Cl>>N/C(CS)=C(/S)Cl  -2 ± 1  61 ± 1
OC1CCCC(=S)C1>>OC1CCC=C(S)C1  3 ± 1  61 ± 1
CCC(F)=C=CP>>CC/C(F)=C\C=P  -20 ± 1  50 ± 1
CC1=NN(O)COC1=S>>C=C1NN(O)COC1=S  9 ± 1  75 ± 1
CCN/C(=C/S)CC>>CC/N=C(\CC)CS  0 ± 1  59 ± 1